Calculated reaction energies (gas phase, electronic energies; reactants and products apart; machine-learned potential)

reactant: CCN(O)[SH:3].Cl[CH:1](Cl)[Br:2]
product: CCN(O)[S:3][CH:1](Cl)Cl.[BrH:2]
bonds: broken C1–Br2, S3–H4; formed C1–S3, Br2–H4
reaction energy: -8.3 ± 0.7 kcal/mol

---

reactant: Cl[C@H]1CC[NH:1][C@H:2]1[Br:3]
product: ClC1CC[N:1]=[CH:2]1.[BrH:3]
bonds: broken N1–H4, C2–Br3; formed Br3–H4
reaction energy: +15.0 ± 0.6 kcal/mol

reactant: Br[C@@H]1NC[CH2:3][C@@H:2]1[Cl:1]
product: BrC1NC[CH:3]=[CH:2]1.[ClH:1]
bonds: broken Cl1–C2, C3–H4; formed Cl1–H4
reaction energy: +15.2 ± 0.5 kcal/mol

reactant: Cl[C@H:1]1CCN[C@H:2]1[Br:3]
product: Cl[C:1]1([Br:3])CCN[CH2:2]1
bonds: broken C1–H4, C2–Br3; formed C1–Br3, C2–H4
reaction energy: +5.7 ± 0.5 kcal/mol

reactant: Br[C@@H:3]1NCC[C@@H:2]1[Cl:1]
product: Br[C:3]1([Cl:1])NCC[CH2:2]1
bonds: broken Cl1–C2, C3–H4; formed Cl1–C3, C2–H4
reaction energy: +0.3 ± 0.5 kcal/mol

reactant: Br[C@H:4]1[C@@H:2]([Cl:1])CC[NH:3]1
product: Br[C@@H:4]([Cl:1])[C@H:2]1CC[NH:3]1
bonds: broken Cl1–C2, N3–C4; formed Cl1–C4, C2–N3
reaction energy: +23.9 ± 0.5 kcal/mol

reactant: Br[C@@H]1NC[CH2:3][C@@H:2]1[Cl:1]
product: Br[C@@H]1NC[C@H:3]([Cl:1])[CH2:2]1
bonds: broken Cl1–C2, C3–H4; formed Cl1–C3, C2–H4
reaction energy: -1.2 ± 0.5 kcal/mol

---

reactant: C1=C[CH2:1][C:2]2(CC2)[O:3][CH:4]=1
product: C(C=[CH2:1])#[CH:4].C1C[C:2]1=[O:3]
bonds: broken C1–C2, O3–C4
reaction energy: +12.6 ± 0.3 kcal/mol

reactant: C1=C[O:4][C:3]2(CC2)[CH2:2][CH:1]=1
product: C(C=[O:4])#[CH:1].C1C[C:3]1=[CH2:2]
bonds: broken C1–C2, C3–O4
reaction energy: +16.4 ± 0.3 kcal/mol